Isomers, calculated energies in kcal/mol (gas phase, no zero-point energy; best shapes found; ±0.3 kcal/mol)

| isomer | energy |
|---|---|
| C=C1NCP1N | 0.0 |
| NCC=C=PN | 9.5 |
| C#CP(N)CN | 9.9 |

| isomer | energy |
|---|---|
| O=C1CCC(=O)C1 | 0.0 |
| O=C1CC=C(O)C1 | 8.3 |
| OC1=CCC(O)=C1 | 18.1 |
| CC(=O)CC=C=O | 18.5 |
| OC1=CC=C(O)C1 | 20.8 |
| C=C/C(O)=C\C=O | 25.1 |
| C=C(O)/C=C\C=O | 25.3 |